Calculated reactions (electronic energies, gas phase; machine-learned potential)

reaction, barrier (kcal/mol)
CCN(C)N=C=O >> C/C=N/C.N#CO  47.8 ± 0.5
CCN(C)N=C=O >> C=NCC.N#CO  48.7 ± 0.5
CCN(C)N=C=O >> C/C=N\C.N#CO  49.7 ± 0.5
CCN(C)N=C=O >> C=NCC.N=C=O  60.5 ± 0.5
CCN(C)N=C=O >> C/C=N/C.N=C=O  61.2 ± 2.1
CCN(C)N=C=O >> CNC(C)N=C=O  69.7 ± 0.5